Lowest calculated barriers found (electronic energies, gas phase; relative to separate molecules)

N/N=C(/F)P.O=C=C1SCS1
→ N/N=C(/F)PC1(C=O)SCS1: activation energy 23.1 ± 2.2 kcal/mol   energy change -33.4 ± 0.8 kcal/mol  (addition)
→ O=CC1(N/N=C(/F)P)SCS1: activation energy 35.2 ± 2.1 kcal/mol   energy change -26.5 ± 0.8 kcal/mol  (addition)